Calculated reactions, lowest barriers found (gas phase, electronic energies; products apart; machine-learned potential)

reaction, reaction energy, barrier (kcal/mol)
C[SiH2]N(C)N(C=O)C(C)=S>>C/C(S)=N\C=O.C=N[SiH2]C,12.8 ± 0.7,49.3 ± 0.7
C[SiH2]N(C)N(C=O)C(C)=S>>CC(=S)N1CO[SiH](C)N1C,-27.4 ± 0.7,53.6 ± 0.8
C[SiH2]N(C)N(C=O)C(C)=S>>C/C(S)=N/C=O.C=N[SiH2]C,11.5 ± 0.7,54.6 ± 0.7
C[SiH2]N(C)N(C=O)C(C)=S>>C=N[SiH2]C.CC(=S)/N=C/O,11.9 ± 0.7,57.5 ± 0.7
C[SiH2]N(C)N(C=O)C(C)=S>>C[SiH2]N(C)S/C(C)=N/C=O,-7.4 ± 0.7,66.8 ± 2.1
C[SiH2]N(C)N(C=O)C(C)=S>>C=N[SiH2]C.CC(=S)/N=C\O,9.9 ± 0.7,69.6 ± 0.7